Loss of hydrogen, calculated (gas phase, no zero-point energy; products apart; closed-shell steps only; ±2 kJ/mol)

reaction energy, barrier in kJ/mol
[BH3-]C(O)C=[NH2+] | B/C(O)=C\N.[H][H] | 49 | 121
CSC(=N)C[BH-]1[OH+]C1(C)O | CSC(=N)CB1OC1(C)O.[H][H] | 54 | 192
CCC(O)=C=N | CCC(=O)C#N.[H][H] | -13 | 259
CCC(O)=C=N | C/C=C(/O)C#N.[H][H] | 12 | 266
ON1CO[C@@H](Cl)S[C@H]1S | [H][H].[O-][N+]1=CO[C@@H](Cl)S[C@H]1S | 176 | 275
CNC1=C(N)CO1 | C/N=C1\OCC1=N.[H][H] | 60 | 286
CC(C)(F)[SiH2]ON | CC(C)(F)[SiH]1NO1.[H][H] | 135 | 288
C/C(=C\O)OCN | C=C(C=O)OCN.[H][H] | 97 | 288
C[C@@H](O)C[C@H](O)N(C)N | C=[N+]([NH-])[C@@H](O)C[C@@H](C)O.[H][H] | 197 | 298
CC(C)OC(=N)[SiH3] | CC(C)OC1=N[SiH2]1.[H][H] | 161 | 335
FC([SiH3])=C1CC1 | FC(=[SiH2])C1=CC1.[H][H] | 296 | 338